Computed reactions, easiest found (electronic energies, gas phase; relative to separate molecules; products apart, ions in contact; closed-shell steps only; from a machine-learned potential)

Reactions of CON[C@H]1CO[C@H](N)C1

| product | barrier (kcal/mol) | reaction energy (kcal/mol) | kind |
|---|---|---|---|
| CONC(CO)CC=N | 54.9 ± 0.6 | 8.7 ± 0.7 |  |
| CONC1C=COC1.N | 71.1 ± 0.6 | 19.1 ± 0.6 | loss of ammonia |
| CO[C@@H]1C[C@@H](N)OCN1 | 78.4 ± 0.7 | -35.3 ± 0.6 |  |

Reactions of CCC1C[SiH2]1

| product | barrier (kcal/mol) | reaction energy (kcal/mol) | kind |
|---|---|---|---|
| C/C=C/C[SiH3] | 44.0 ± 0.4 | -11.1 ± 0.3 |  |
| CCCC=[SiH2] | 64.1 ± 0.4 | 10.1 ± 0.4 |  |
| CCC(C)=[SiH2] | 65.5 ± 0.3 | 9.2 ± 0.3 |  |

Reactions of CCCSC(C)CP

| product | barrier (kcal/mol) | reaction energy (kcal/mol) | kind |
|---|---|---|---|
| C/C=C/P.CCCS | 70.0 ± 0.6 | 21.7 ± 0.6 |  |
| C=C(C)SCCC.P | 70.9 ± 0.6 | 21.7 ± 0.6 |  |
| C=CCP.CCCS | 73.3 ± 2.1 | 22.8 ± 0.6 |  |
| CC(C)SC(C)CP | 89.9 ± 0.6 | -1.5 ± 0.6 |  |

Reactions of CCC1=C(OC)N=C(C)C1

| product | barrier (kcal/mol) | reaction energy (kcal/mol) | kind |
|---|---|---|---|
| CCC1=CC(C)N=C1OC | 26.0 ± 0.7 | -8.4 ± 0.7 | [1,5] hydrogen shift |
| CCC1C=C(C)N=C1OC | 30.8 ± 0.7 | -6.5 ± 0.7 | [1,5] hydrogen shift |

Reactions of CC(C)(OCS)/C(N)=C1/CS1

| product | barrier (kcal/mol) | reaction energy (kcal/mol) | kind |
|---|---|---|---|
| C=C1SC1(N)C(C)(C)OCS | 29.1 ± 2.2 | -0.8 ± 0.8 | [1,3] shift of a group |
| C=S.CC(C)(O)/C(N)=C1/CS1 | 36.7 ± 0.8 | 17.6 ± 0.8 |  |
| CS[C]C(=N)C(C)(C)OCS | 79.7 ± 0.8 | 33.3 ± 0.8 |  |

Reactions of O=NC#CC1(F)CS1

| product | barrier (kcal/mol) | reaction energy (kcal/mol) | kind |
|---|---|---|---|
| C=[S+]C(F)=C=C=N[O-] | 43.6 ± 2.1 | 28.1 ± 2.1 | ring opening |
| ON=C=C=C(F)C=S | 63.5 ± 2.1 | -16.5 ± 0.6 |  |

Reactions of C=C1CC1=S.S[C@]12O[C@@]1(S)P2

| product | barrier (kcal/mol) | reaction energy (kcal/mol) | kind |
|---|---|---|---|
| S[C]OC1(S)CC2=C(C2)SP1 | 14.9 ± 0.8 | -41.1 ± 0.8 |  |
| SC1=C(CS[C@]23O[C@@]2(S)P3)C1 | 19.2 ± 0.8 | -21.5 ± 0.8 | addition |
| CC1=C(SP2[C@@]3(S)O[C@@]23S)C1 | 20.8 ± 0.8 | -36.8 ± 0.8 | addition |
| CC1=C(SS[C@]23O[C@]2(S)P3)C1 | 24.0 ± 0.8 | -27.3 ± 0.8 | addition |

Reactions of C/N=C(/NCO)C(=O)OC

| product | barrier (kcal/mol) | reaction energy (kcal/mol) | kind |
|---|---|---|---|
| C=O.CNC(=N)C(=O)OC | 23.1 ± 0.7 | 14.6 ± 0.7 | loss of formaldehyde |
| C=N/C(NCO)=C(\O)OC | 56.9 ± 0.7 | 31.4 ± 0.7 | [1,5] hydrogen shift |
| C=N/C(=N/C)C(=O)OC.O | 59.2 ± 0.7 | 23.3 ± 0.7 | loss of water |
| C/N=C1/N(CO)C1(O)OC | 63.9 ± 0.7 | 52.7 ± 0.7 |  |
| COC1(O)/C(=N/CO)N1C | 69.4 ± 0.7 | 53.6 ± 0.7 |  |

Reactions of OCC1C=[NH+]C(C(F)(F)F)=C1

| product | barrier (kcal/mol) | reaction energy (kcal/mol) | kind |
|---|---|---|---|
| C=O.F.FC(F)=C1C=CC=[NH+]1 | 28.1 ± 0.8 | 6.7 ± 0.8 |  |
| [OH2+]CC1C=NC(C(F)(F)F)=C1 | 50.1 ± 0.8 | 35.5 ± 0.8 | [1,5] hydrogen shift |

Reactions of C=C(C=O)C(F)C(C)=O

| product | barrier (kcal/mol) | reaction energy (kcal/mol) | kind |
|---|---|---|---|
| C=C1O[C@H](O)C(=C)[C@@H]1F | 51.6 ± 0.6 | 10.6 ± 0.7 |  |
| C[C@]12OC=C(CO1)[C@H]2F | 58.7 ± 0.7 | 57.3 ± 0.7 |  |
| C=C(O)C(F)C(=C)C=O | 73.9 ± 0.7 | 11.0 ± 0.6 | [1,3] hydrogen shift |
| C[C@H]1OCC(=C=O)[C@H]1F | 77.4 ± 0.6 | 6.8 ± 0.6 |  |
| O=C1CC/C(=C\O)C1F | 85.2 ± 0.7 | -3.7 ± 0.6 |  |

Reactions of C=C(CO)OCC

| product | barrier (kcal/mol) | reaction energy (kcal/mol) | kind |
|---|---|---|---|
| C=C.CC(=O)CO | 48.1 ± 0.3 | 5.3 ± 0.3 | loss of ethylene |
| CCOC1(C)CO1 | 60.0 ± 0.3 | 8.1 ± 0.3 |  |
| C=C(O)COCC | 77.9 ± 0.4 | -0.7 ± 0.3 |  |
| C=C=CO.CCO | 87.4 ± 0.3 | 34.2 ± 0.3 | loss of ethanol |
| C=C(C=O)OCC.[H][H] | 95.0 ± 0.3 | 24.8 ± 0.3 | loss of hydrogen |
| C=COCC.C=O | 106.0 ± 0.3 | 21.9 ± 0.3 | loss of formaldehyde |

Reactions of C[C@H](Cl)[C@H](O)F.Cl/C=C\CBr

| product | barrier (kcal/mol) | reaction energy (kcal/mol) | kind |
|---|---|---|---|
| C[C@H](Cl)[C@@H](F)O[C@@H](Cl)CCBr | 53.5 ± 0.8 | -17.5 ± 0.8 | addition |